Easiest reactions found, calculated (electronic energies, gas phase; reactants and products apart; from a machine-learned potential, ±4 kJ/mol)

C=CO.Cl[SiH2]Cc1ccccc1
1. OCC[SiH](Cl)Cc1ccccc1; ΔE -123 kJ/mol, activation energy 179 kJ/mol
2. C[C@H](O)[C@H]1C=CC=C/C1=C\[SiH2]Cl; ΔE 31 kJ/mol, activation energy 183 kJ/mol
3. O=CCC1C=CC=C(C[SiH2]Cl)C1; ΔE 10 kJ/mol, activation energy 190 kJ/mol
4. O=CCC1C=CC(C[SiH2]Cl)=CC1; ΔE 12 kJ/mol, activation energy 194 kJ/mol
5. O=CCC1CC=CC=C1C[SiH2]Cl; ΔE 11 kJ/mol, activation energy 198 kJ/mol
6. O=CC[C@H]1C=CC=C[C@@H]1C[SiH2]Cl; ΔE 29 kJ/mol, activation energy 208 kJ/mol
7. C=COC1CC=CC=C1C[SiH2]Cl; ΔE 75 kJ/mol, activation energy 271 kJ/mol


C=CO.Nc1ccc([SiH2]Cl)cc1
1. NC1=C[C@H]2C[C@H](O)[C@@H]1C=C2[SiH2]Cl; ΔE 3 kJ/mol, activation energy 156 kJ/mol
2. C[C@H](O)[C@@H]1C=C([SiH2]Cl)C=CC1=N; ΔE 16 kJ/mol, activation energy 167 kJ/mol
3. NC1(CC=O)C=CC([SiH2]Cl)=CC1; ΔE 27 kJ/mol, activation energy 175 kJ/mol
4. NC1=CC=C([SiH2]Cl)CC1CC=O; ΔE -21 kJ/mol, activation energy 187 kJ/mol
5. NC1=CCC(CC=O)([SiH2]Cl)C=C1; ΔE 23 kJ/mol, activation energy 195 kJ/mol
6. C=C.Nc1ccc([SiH](O)Cl)cc1; ΔE -170 kJ/mol, activation energy 204 kJ/mol